Computed reactions and their energies (electronic energies, gas phase; reactants and products apart; closed-shell steps only; ±2 kJ/mol)

C=CC1C=C1.N[C@H]1[C@@H]2C=N[C@H]12
* C[C@H](N[C@H]1[C@@H]2C=N[C@@H]21)C1C=C1, reaction energy -83 kJ/mol  (addition)
* C[C@H](C1C=C1)[C@H]1N=C2[C@@H]1[C@@H]2N, reaction energy 75 kJ/mol  (addition)
* N[C@@H]1C2=N[C@H](CCC3C=C3)[C@H]21, reaction energy 87 kJ/mol  (addition)
* C1=CC1CCN[C@H]1[C@@H]2C=N[C@@H]21, reaction energy -71 kJ/mol  (addition)

---

CC=C=C=NC.CNCC(O)Br
* C/C=C/C(Br)=N/C.CNCC=O, reaction energy -124 kJ/mol
* CN=C=C[C@H](C)[C@H](NC)[C@@H](O)Br, reaction energy -139 kJ/mol  (addition)

---

CC1=NN(C)C=NN1
* C#N.C/N=N/C(C)=N, reaction energy 57 kJ/mol  (retro-[4+2] cycloaddition)
* C/N=C/N=N.CC#N, reaction energy 84 kJ/mol  (retro-[4+2] cycloaddition)
* CC1=NN(C)[C]NN1, reaction energy 137 kJ/mol  ([1,2] hydrogen shift)
* C=N/C=N\NC(C)=N, reaction energy -9 kJ/mol
* CC(=N)NN(C)C#N, reaction energy -10 kJ/mol

---

CC1=CC(O)N=C1
* CC1=CN=C(O)C1, reaction energy -49 kJ/mol  ([1,5] hydrogen shift)
* Cc1c[nH]c(O)c1, reaction energy -61 kJ/mol  ([1,5] hydrogen shift)
* CC1=CN=CC1O, reaction energy 26 kJ/mol  ([1,5] shift of a group)
* C/C(C=N)=C/C=O, reaction energy 22 kJ/mol
* C=C(C)/C=N\C=O, reaction energy 23 kJ/mol